Lowest calculated barriers found (gas phase, electronic energies; reactants and products apart; closed-shell steps only; machine-learned potential)

reaction, reaction energy, barrier (kJ/mol)
C1CC2N=C2N1.CC[SiH2]CN -> CC[SiH](CN)/N=C1\CCCN1 | -434 ± 3 | 78 ± 9
CC1=C2[C@@H]1CO[C@]2(C)O -> CC(=O)C1=C(C)C1CO | -63 ± 2 | 148 ± 2
CC1=C2[C@@H]1CO[C@]2(C)O -> C=O.CC1=CC/1=C(/C)O | 113 ± 2 | 181 ± 2
CC1=C2[C@@H]1CO[C@]2(C)O -> CC(=O)OCC1C=C1C | -97 ± 2 | 208 ± 2
CC1=C2[C@@H]1CO[C@]2(C)O -> C=C1/C(=C(\C)O)C1CO | -25 ± 2 | 212 ± 2
CC(N)=C1C=CC(=[NH2+])C=C1 -> CC(=N)C1=C[CH+]C(N)=CC1 | 223 ± 3 | 249 ± 3
CC(N)=C1C=CC(=[NH2+])C=C1 -> CC(=[NH2+])C1=CCC(=N)C=C1 | 172 ± 3 | 352 ± 3
CC1CN1C#CC#N -> C=CCN=C=CC#N | -87 ± 2 | 124 ± 2
CC1CN1C#CC#N -> C[C@@H]1[C@H]2C(=C=C=N)N12 | 158 ± 2 | 373 ± 2
CC1CN1C#CC#N -> CC12CN1C2=C=C=N | 150 ± 2 | 374 ± 2